Computed reactions and their energies (electronic energies, gas phase; reactants and products apart; ±3 kJ/mol)

product, reaction energy (kJ/mol)

# CS/C(=C/C[SiH3])C(C)(O)O
C=C/C(SC)=C(/C)O.O[SiH3]	-24
CS/C(=C/C[SiH3])C(C)=O.O	+21  (loss of water)
C/[S+]=C(/CC[SiH3])C(C)([O-])O	+196  ([1,4] hydrogen shift)
CC(=O)O.CS/C=C/C[SiH3]	-14  (loss of acetic acid)
C=C(O)/C(=C\C[SiH3])SC.O	+71  (loss of water)
C.CSC(/C=C\[SiH3])=C(O)O	+48  (loss of methane)
C.CS/C(=C/C[SiH3])C(=O)O	-20  (loss of methane)

---

# C=C(C)/C=C/N.CC1(C)CC1S
CC(C)=C[C@@H](N)S[C@H]1CC1(C)C	-75  (addition)
C[C@@H](/C=C/N)CS[C@@H]1CC1(C)C	-69  (addition)